Isomers, calculated energies in kcal/mol (gas phase, electronic energies; best shapes found; ±0.6 kcal/mol)

C=C/C(CCC)=[O+]\[B-](F)(F)F < C=CC(F)(CCC)OB(F)F < CCC/C(=C/CF)OB(F)F < CCC[C@]1(OB(F)F)C[C@H]1F
0, 12, 18, 28

---

C=C/C(B(C)N=C)=C(\C)N < C=NB(C)/C(=C/C)C(=C)N < C=NB(C)C1=CCC1(C)N
0, 1, 11

---

C#CC(C)CCC=N < C#CC(C)C/C=C/N < C=C1[C@H](C)[C@H]1CC=N
0, 2, 4

---

Nc1ccc(CC=O)cc1 < Nc1ccc(/C=C/O)cc1 < N=C1C=CC(/C=C/O)=CC1
0, 6, 32

---

C/C(F)=C/S[SiH](F)Cl < C=C[C@H](F)S[Si@H](F)Cl < F[SiH](Cl)SC1(F)CC1 < F[C@H]1C[C@H]1S[Si@H](F)Cl < F[C@H](C=S)C[Si@H](F)Cl < F[C@@H](CC=S)[Si@H](F)Cl < CC(F)/C=[S+]/[Si-](F)Cl
0, 6, 12, 15, 17, 24, 42

---

OC1CCCO1 < O=CCCCO < O/C=C\CCO < OCC1CCO1 < OC[C@H]1C[C@@H]1O
0, 7, 13, 25, 26

---

CC(=O)SC(=O)F < CC(=S)OC(=O)F < C=C(S)OC(=O)F
0, 10, 17

---

CCSC(=O)S < CCSC(O)=S < CCOC(=S)S
0, 5, 13

---

CC1(O)CC=CO1 < CC(=O)C/C=C\O < C/C(O)=C\C=C/O < C[C@]1(O)C[C@H]1C=O
0, 1, 11, 12

---

C/C(C=C=O)=C(/C)N(C)O < CC(=C=O)/C=C(\C)N(C)O < CN(O)[C@]1(C)[C@H]2C(=O)[C@]21C
0, 1, 21